Loss of hydrogen sulfide, calculated barrier and reaction energy (electronic energies, gas phase; products apart; closed-shell steps only; from a machine-learned potential, ±3 kJ/mol)

(barrier, reaction energy; kJ/mol)
C=C=C(S)C(N)(S)CC | C=C=C(S)C(=N)CC.S | 155 | 49
C[C@@H](O)OC1=C([C@@](C)(O)S)C1 | CC(=O)C1=C(OC(C)O)C1.S | 169 | 31
C=C(CCC)C(O)S | C=C(C=O)CCC.S | 181 | 31
O=N[C@@]1(S)N=NC[C@@H]1S | O=NC1=NN=CC1S.S | 223 | 67
CC1(S)C=COCC1 | CC1=CCOC=C1.S | 231 | 83
COC/C(C)=C(\F)CS | C=C(F)C(=C)COC.S | 233 | 81
CC(N)SC(C)(C)S | C=C(C)SC(C)N.S | 240 | 86
COC(C)(CO)C(=N)S | COC(C)(C#N)CO.S | 251 | 33
C[C@@]1(S)C[SiH2]C[C@@H]1CN | C=C1C[SiH2]CC1CN.S | 264 | 92
OC1(S)CNNC1 | OC1=CNNC1.S | 272 | 93
COC/C(C)=C(\F)CS | C=C(F)/C(C)=C\OC.S | 291 | 71
CCC(F)(S)COC | CC/C(F)=C\OC.S | 291 | 93